[1,6] hydrogen shift, calculated barrier and reaction energy (gas phase, electronic energies; closed-shell steps only)

barrier, reaction energy in kJ/mol
CN1CC(SC#CO)CN1 → CN1CC([S+]=C=CO)C[N-]1: 164 ± 3, 99 ± 9
O=NC1CCC1=C=CS → O=[NH+]C1CCC1=C=C[S-]: 113 ± 3, 74 ± 9
N#CC(=C=NO)[C@@]1(Br)C[C@H]1O → N=C=C(C#[N+][O-])[C@@]1(Br)C[C@H]1O: 243 ± 3, 63 ± 3
CC(=O)SN(C)C(=N)Cl → C=C([O-])SN(C)C(=[NH2+])Cl: 162 ± 3, 139 ± 3